Computed reactions and their energies (gas phase, electronic energies; relative to separate molecules; products apart, ions in contact; closed-shell steps only; machine-learned potential)

# COCOC(F)(F)F.[CH2-][S+](C)C
  CC=O.C[S+](C)C.[O-]C(F)(F)F   ΔE = -187 ± 4 kJ/mol  (loss of acetaldehyde)
  OCOC(F)(F)F.[CH2-][S+](C)CC   ΔE = -48 ± 4 kJ/mol

# BrC1C=C[C]S1.C=CC(C)F
  C=C[C@@H](F)C[C@H]1C=C[C@H](Br)S1   ΔE = -258 ± 3 kJ/mol  (addition)

# CC#C[C@@](C)(N)[C@@H](C)N
  CC=C=C(C)N.CC=N   ΔE = 83 ± 3 kJ/mol
  C=CN.CC=C=C(C)N   ΔE = 96 ± 3 kJ/mol
  C=C(C#CC)C(C)N.N   ΔE = 61 ± 3 kJ/mol  (loss of ammonia)
  C[C@@H]1C[C@@H](N)[C@]2(C)[NH2+][C-]12   ΔE = 151 ± 3 kJ/mol
  CC1=C[C@@](C)(N)[C@@H](C)N1   ΔE = -116 ± 3 kJ/mol

# CC(S)CNC(=N)N
  CC1CNC(N)(N)S1   ΔE = 11 ± 2 kJ/mol
  CC(S)C[NH2+]C(=N)[NH-]   ΔE = 126 ± 2 kJ/mol  ([1,3] hydrogen shift)
  CC(S)C/N=C(\[NH-])[NH3+]   ΔE = 156 ± 2 kJ/mol  ([1,3] hydrogen shift)
  CC(S)CNC#N.N   ΔE = 85 ± 2 kJ/mol  (loss of ammonia)
  CC/C=N/C(=N)N.S   ΔE = 83 ± 2 kJ/mol  (loss of hydrogen sulfide)
  C=CCNC(=N)N.S   ΔE = 106 ± 2 kJ/mol  (loss of hydrogen sulfide)
  C/C=C/NC(=N)N.S   ΔE = 87 ± 2 kJ/mol  (loss of hydrogen sulfide)

# S=C1C=NCO/C1=N/S
  S/N=c1/ocncc1S   ΔE = -33 ± 3 kJ/mol  ([1,5] hydrogen shift)

# C=CC#CC#N.N=c1cnsnc1
  N#CC1=C=CC[S+]2N=CC(=C[N-]2)N1   ΔE = 38 ± 4 kJ/mol  (cycloaddition)

# CC1=C(C)[C@@H](O)[C@@H]1C
  C/C=C(C)/C(C)=C/O   ΔE = -25 ± 1 kJ/mol  (ring opening)
  CC/C(C)=C(/C)C=O   ΔE = -57 ± 1 kJ/mol
  CC1=CC(C)=C1C.O   ΔE = 193 ± 1 kJ/mol  (loss of water)

# C=C(C=C=CN)C(C)CC
  C=C(/C=C\[C]N)C(C)CC   ΔE = 76 ± 3 kJ/mol  ([1,2] hydrogen shift)

# CPCC(/N=C/F)C(C)(C)S
  C=PC.CC(C)(S)/C=N/CF   ΔE = 109 ± 3 kJ/mol
  CC(C)=S.CPC/C=N\CF   ΔE = 107 ± 3 kJ/mol
  C=PC.CC(C)(S)/C=N\CF   ΔE = 153 ± 3 kJ/mol
  CC(C)=S.CPC/C=N/CF   ΔE = 90 ± 3 kJ/mol
  C=C(C)S.CPC/C=N/CF   ΔE = 108 ± 3 kJ/mol
  C=C(C)C(CPC)/N=C/F.S   ΔE = 92 ± 3 kJ/mol  (loss of hydrogen sulfide)
  CPCC(/N=C/F)=C(C)C.S   ΔE = 75 ± 3 kJ/mol  (loss of hydrogen sulfide)
  CP1C[C@@H](C(C)(C)S)N[C@@H]1F   ΔE = -66 ± 3 kJ/mol

# C[C@@H]1C=C(C(=S)[C@@H](C)C=O)O1
  C/C=C/C(=O)C(=S)C(C)C=O   ΔE = -92 ± 3 kJ/mol  (ring opening)
  C[C@H]1C=[O+][C@H]2C(=C1[S-])O[C@@H]2C   ΔE = 168 ± 9 kJ/mol  (ring closure (ring of 6))
  CC1=[O+]/C(=C(\[S-])C(C)C=O)C1   ΔE = 123 ± 9 kJ/mol  ([1,2] hydrogen shift)
  CC1=CO[C@]2(C[C@@H](C)O2)C1=S   ΔE = -95 ± 3 kJ/mol
  C[C@@H]1C2=C3O[C@H](C)[C@@H]3[C@@H]1OS2   ΔE = 189 ± 3 kJ/mol

# ON[C@@H]1C[C@H]2C[C@H]2O1
  O/N=C/C[C@H]1C[C@H]1O   ΔE = -3 ± 2 kJ/mol
  N=C1C[C@H]2C[C@H]2O1.O   ΔE = -153 ± 2 kJ/mol  (loss of water)
  N[C@@]1(O)C[C@H]2C[C@H]2O1   ΔE = -182 ± 2 kJ/mol
  C[C@@H]1C=C[C@@H](NO)O1   ΔE = -48 ± 2 kJ/mol
  ONC(O)CC1C=C1   ΔE = 129 ± 2 kJ/mol

# CCNC#COC(C)C(=N)N
  C/C=C(\N)NC(=C=O)NCC   ΔE = -80 ± 3 kJ/mol  ([3,3] sigmatropic shift)
  C/C=C(/N)NC(=C=O)NCC   ΔE = -77 ± 3 kJ/mol  ([3,3] sigmatropic shift)
  C=CC(=N)N.CCNC=C=O   ΔE = -39 ± 3 kJ/mol
  CC/N=C\[C]OC(C)C(=N)N   ΔE = 71 ± 3 kJ/mol  ([1,2] hydrogen shift)
  CCNC#COCC.N#CN   ΔE = 85 ± 3 kJ/mol